Ring closure (ring of 4), calculated (electronic energies, gas phase; closed-shell steps only; machine-learned potential, ±0.5 kcal/mol)

barrier, reaction energy in kcal/mol
CS/C(C)=N/C(N)=C=S → CSC1(C)N=C(N)C1=S: 19.9, -11.6
BO/C(N=C=C)=C(/C)F → BOC1=NC(=C)C1(C)F: 34.7, -5.7
C=C(O)/N=C\P → OC1=NC(P)C1: 34.9, -4.0
CC(C)=C/N=C/F → CC1(C)C=NC1F: 43.0, +11.7
C=C(O)C1=COCC1(C)CC → CC[C@@]1(C)CO[C@@H]2CC(O)=C21: 44.0, +23.2
B/C(C)=C(\ON)C(=C)C → BC1(C)CC(C)=C1ON: 45.3, +8.2
CC/C(CO)=C(\C)C=O → CCC1(CO)OC=C1C: 46.4, +19.5
C=C/C(O)=C(\Cl)CC → CCC1(Cl)CC=C1O: 49.6, +5.1
C=C(/C=C\N)SN → NSC1=CC(N)C1: 55.2, +13.7
C=C/C=C(\N)P(N)O → NP(O)C1(N)C=CC1: 57.0, +14.3